Isomers, calculated energies in kcal/mol (gas phase, no zero-point energy; best shapes found)

| isomer | energy |
|---|---|
| C/C=C(\[SiH2]C(C)=O)C(=N)O | 0.0 |
| CCC1([SiH2]C(C)=O)NC1=O | 22.4 ± 0.7 |
| C=C[C@@]1(C(=N)O)[SiH2][C@@]1(C)O | 31.6 ± 0.7 |
| C[C@@H]1O[C@@]2(C)NC(O)=C1[SiH2]2 | 48.5 ± 0.8 |

| isomer | energy |
|---|---|
| OC1=C(S)C(=S)CC1 | 0.0 |
| O=C1CC[C@@]2(S)S[C@@H]12 | 5.8 ± 0.6 |
| O=C1CCC(=S)C1S | 7.6 ± 0.6 |
| O[C@@]12CCC(=S)[C@@H]1S2 | 12.4 ± 0.6 |
| OC1=CCC(=S)C1S | 16.2 ± 0.6 |
| CCC(=O)C1SC1=S | 21.6 ± 0.6 |
| O=CCCC(=S)C=S | 27.6 ± 0.6 |
| O=C=CC/C(S)=C\S | 31.0 ± 0.6 |

| isomer | energy |
|---|---|
| O=[N+]([O-])c1ccc(COS(=O)(=O)[O-])cc1 | 0.0 |
| O=NOc1ccc(COS(=O)(=O)[O-])cc1 | 5.2 ± 1.1 |
| O=S(=O)(O)OC=C1C=CC(=[N+]([O-])[O-])C=C1 | 35.2 ± 1.1 |

| isomer | energy |
|---|---|
| C=C1CCC(=S)S1 | 0.0 |
| S=C1CCC(=S)C1 | 6.8 ± 0.5 |
| S=C1CCC12CS2 | 26.8 ± 0.5 |
| SC1=CCC12CS2 | 32.1 ± 0.5 |

| isomer | energy |
|---|---|
| CC[C@@]1(O)CO[C@@H](C)C1=O | 0.0 |
| CCC(=O)C(=O)C(C)OC | 11.1 ± 0.4 |
| C/C=C(\O)C(=O)C(C)OC | 12.6 ± 0.4 |
| C=C/C(O)=C(\O)C(C)OC | 27.9 ± 0.4 |
| C/C=C(O)/C(O)=C(/C)OC | 28.1 ± 0.4 |
| CO[C@@H](C)[C@@]1(O)C(=O)[C@@H]1C | 46.8 ± 0.4 |
| CO[C@@H](C)C1=C(O)[C@H](C)O1 | 47.2 ± 0.4 |

| isomer | energy |
|---|---|
| N#CC1CC=N[SiH2]C1 | 0.0 |
| N#CCC1C=N[SiH2]C1 | 2.1 ± 0.6 |
| N#CCC(C#N)C[SiH3] | 17.0 ± 0.6 |
| N#CC(C=C=N)C[SiH3] | 43.1 ± 0.6 |
| N#C[C@@H]1C(=N)[C@@H]1C[SiH3] | 53.8 ± 0.6 |